Calculated start, saddle point and product (electronic energies, gas phase; from a machine-learned potential, ±3 kJ/mol)

CS(=O)(=O)C/C(O)=[O+]/CF → CS(=O)(=[OH+])CC(=O)OCF ([1,5] hydrogen shift)

18
reactant, positions in Å
C -0.8 0.2 0.8
C 0.1 0.9 -0.1
O 1.4 0.7 -0.1
O -0.4 1.8 -0.9
C 0.5 2.5 -1.8
S -0.2 -1.3 1.5
C -0.6 -2.6 0.3
O -0.9 -1.5 2.7
O 1.2 -1.2 1.5
F 0.9 1.6 -2.8
H -1.0 0.9 1.6
H -1.8 0.1 0.2
H 1.6 -0.1 0.6
H 1.4 2.9 -1.3
H -0.1 3.3 -2.3
H -0.2 -3.5 0.7
H -0.2 -2.3 -0.7
H -1.7 -2.7 0.2

18
transition state, 3 kJ/mol above the reactant
C -0.8 0.2 0.7
C 0.2 0.9 -0.1
O 1.4 0.7 -0.1
O -0.4 1.8 -0.9
C 0.5 2.5 -1.8
S -0.2 -1.3 1.4
C -0.6 -2.6 0.3
O -0.8 -1.5 2.7
O 1.2 -1.1 1.4
F 0.9 1.7 -2.8
H -1.0 0.9 1.6
H -1.8 0.1 0.2
H 1.5 -0.2 0.7
H 1.4 2.9 -1.3
H -0.1 3.3 -2.3
H -0.1 -3.5 0.7
H -0.2 -2.3 -0.7
H -1.7 -2.7 0.2

18
product, -2 kJ/mol relative to the reactant
C -0.8 0.3 0.9
C 0.1 0.9 -0.1
O 1.3 0.7 -0.2
O -0.5 1.8 -0.9
C 0.4 2.4 -2.0
S -0.2 -1.2 1.5
C -0.4 -2.4 0.2
O -0.9 -1.6 2.7
O 1.3 -1.0 1.7
F 0.6 1.5 -2.9
H -0.9 1.0 1.7
H -1.8 0.2 0.4
H 1.6 -0.4 1.0
H 1.3 2.7 -1.5
H -0.3 3.2 -2.4
H 0.0 -3.3 0.6
H 0.1 -2.1 -0.7
H -1.5 -2.6 0.0

Bond lengths, start to saddle to product (Å; atoms in order): O3–H13 1.05, 1.21, 1.56; O9–H13 1.45, 1.20, 1.02